Easiest reactions found, calculated (gas phase, no zero-point energy; reactants and products apart; closed-shell steps only; machine-learned potential)

FC1(S)OC1=S.NCC(Cl)NN
  NCC(Cl)[NH+](N)C1([S-])OC1(F)S   barrier 0.22 ± 0.04 eV, ΔE -0.27 ± 0.04 eV  (addition)


C=CC[C@@]1(C)CC[C@@H]1Cl
  C=CC.CC1=C(Cl)CC1   barrier 2.63 ± 0.03 eV, ΔE 1.13 ± 0.03 eV  (loss of propene)
  C=CCC1(C)C=CC1.Cl   barrier 2.67 ± 0.03 eV, ΔE 1.10 ± 0.03 eV  (loss of hydrogen chloride)
  C=CCC(=C)C.C=CCl   barrier 2.85 ± 0.09 eV, ΔE 1.08 ± 0.03 eV  (retro-[2+2] cycloaddition)


O=C/N=N/SN(O)C=C=CF
  O=C/[NH+]=N/SN([O-])C=C=CF   barrier 0.74 ± 0.03 eV, ΔE 0.57 ± 0.09 eV  ([1,5] hydrogen shift)
  O=CN(N=S)C(=C\F)/C=N/O   barrier 1.29 ± 0.03 eV, ΔE -1.26 ± 0.03 eV  ([3,3] sigmatropic shift)


CC[C@@]12C[C@]1(C)OC=C2C
  C=C(C)/C(CC)=C(/C)C=O   barrier 1.90 ± 0.02 eV, ΔE -0.22 ± 0.02 eV
  C=C1CC(CC)=C(C)CO1   barrier 2.97 ± 0.02 eV, ΔE -0.18 ± 0.02 eV
  C/C=C1/CC(C)OC=C1C   barrier 3.24 ± 0.09 eV, ΔE -0.45 ± 0.02 eV
  C=C1OC=C(C)C1(C)CC   barrier 3.72 ± 0.02 eV, ΔE -0.37 ± 0.02 eV
  CC[C@@]1([C@H](C)C=O)C=C1C   barrier 3.82 ± 0.02 eV, ΔE 1.27 ± 0.02 eV


CC/C(C=C(C)C)=C(/C)OC
  C=C(C)/C=C(/CC)C(C)OC   barrier 1.94 ± 0.02 eV, ΔE 0.22 ± 0.02 eV  ([1,5] hydrogen shift)
  CCC(C)(C=C(C)C)C(C)=O   barrier 3.24 ± 0.02 eV, ΔE -0.86 ± 0.02 eV  ([1,3] shift of a group)


CC(C)C(C)(S)NO
  C/C(=[NH+]\[O-])C(C)C.S   barrier 1.00 ± 0.03 eV, ΔE 0.63 ± 0.03 eV  (loss of hydrogen sulfide)
  CC(C)C(C)([S-])[NH2+]O   barrier 1.59 ± 0.02 eV, ΔE 0.61 ± 0.02 eV  ([1,3] hydrogen shift)
  CNC(O)(S)C(C)C   barrier 3.61 ± 0.02 eV, ΔE -1.30 ± 0.02 eV
  CC(=S)C(C)C.NO   barrier 3.64 ± 0.02 eV, ΔE 0.72 ± 0.03 eV


C=C(CCON)SN=N
  C=C(S)CCON.N#N   barrier 1.03 ± 0.03 eV, ΔE -2.45 ± 0.03 eV  (loss of nitrogen)
  N#N.NOCCC1CS1   barrier 1.17 ± 0.03 eV, ΔE -2.53 ± 0.03 eV  (loss of nitrogen)
  CC1(SN=N)CCON1   barrier 2.39 ± 0.03 eV, ΔE -0.62 ± 0.03 eV


C=NSC(N)OC(=N)S
  C=NSC=N.NC(=O)S   barrier 0.75 ± 0.03 eV, ΔE -0.17 ± 0.03 eV
  C=NSC(N)OC(N)=S   barrier 1.44 ± 0.03 eV, ΔE -0.41 ± 0.03 eV  ([1,3] hydrogen shift)
  C=NSC(N)O.N=C=S   barrier 1.83 ± 0.03 eV, ΔE 0.25 ± 0.03 eV
  CN=S.N=COC(=N)S   barrier 2.30 ± 0.03 eV, ΔE 1.49 ± 0.09 eV